Easiest reactions found, calculated (gas phase, electronic energies; products apart; closed-shell steps only; machine-learned potential)

**CO/N=C(\C)C(O)[SiH3]**

| product | barrier (eV) | reaction energy (eV) |
|---|---|---|
| CO/N=C(\C)C[SiH2]O | 2.51 ± 0.02 | -2.06 ± 0.02 |
| CO/N=C(\C)C=[SiH2].O | 2.91 ± 0.03 | 1.04 ± 0.02 |
| CON1[SiH2][C@H](O)[C@@H]1C | 3.24 ± 0.03 | 0.13 ± 0.02 |

**NON(F)Cl**

| product | barrier (eV) | reaction energy (eV) |
|---|---|---|
| NCl.O=NF | 1.48 ± 0.09 | -1.76 ± 0.02 |

**CC(C)=C=C1CC1=S**

| product | barrier (eV) | reaction energy (eV) |
|---|---|---|
| C=C1SC1=C=C(C)C | 0.82 ± 0.02 | -0.41 ± 0.02 |
| CC1=C(C2=C(S)C2)C1 | 2.50 ± 0.02 | 0.99 ± 0.03 |
| C=C(C)C#CC(=C)S | 2.50 ± 0.03 | -0.95 ± 0.02 |

**CC(=O)C(=S)C(O)(F)P**

| product | barrier (eV) | reaction energy (eV) |
|---|---|---|
| CC(=O)[C@]1(S)P[C@@]1(O)F | 1.65 ± 0.09 | -0.07 ± 0.03 |
| CC([O-])=C=[SH+].O=C(F)P | 1.95 ± 0.03 | 2.00 ± 0.03 |
| CC(=O)C(=S)C(=O)P.F | 1.99 ± 0.03 | 0.30 ± 0.03 |
| CC(=O)C(=S)C(F)=P.O | 2.24 ± 0.03 | 0.67 ± 0.03 |
| CC(=O)[C@]1(S)O[C@@]1(F)P | 2.28 ± 0.03 | 0.59 ± 0.03 |

**C/C=C1/N=CCC=C1Br**

| product | barrier (eV) | reaction energy (eV) |
|---|---|---|
| BrC1=CCC=NC12CC2 | 2.83 ± 0.09 | 0.29 ± 0.03 |

**CC[C@H](C)[C@@]12CNCO[C@@H]1N2**

| product | barrier (eV) | reaction energy (eV) |
|---|---|---|
| CCC(C)C1=[NH+][CH-]OCNC1 | 2.76 ± 0.09 | 1.15 ± 0.03 |
| CC[C@H](C)[C@@]1(CNCO)C=N1 | 2.79 ± 0.03 | 0.97 ± 0.03 |
| CC[C@H](C)[C@H]1CNCOC=N1 | 2.85 ± 0.03 | -0.53 ± 0.03 |
| [CH]N/C(=C\NCO)C(C)CC | 4.12 ± 0.03 | 1.73 ± 0.03 |